Calculated reactions, lowest barriers found (electronic energies, gas phase; relative to separate molecules; products apart, ions in contact; closed-shell steps only; machine-learned potential)

**CC(C)=C(NO)P(N)N(C)C**
* C=C(C)C(=N)P(N)N(C)C.O, activation energy 40.6 ± 2.2 kcal/mol; energy change -26.6 ± 0.8 kcal/mol  (loss of water)

**ONC#CC(NO)(NO)[SiH2]Cl**
* O.ONC#C/C(=N/[SiH2]Cl)NO, activation energy 38.5 ± 0.8 kcal/mol; energy change -47.9 ± 0.8 kcal/mol  (loss of water)
* N=C=C(O)C(NO)(NO)[SiH2]Cl, activation energy 48.4 ± 2.2 kcal/mol; energy change -42.4 ± 0.8 kcal/mol  ([1,3] shift of a group)
* [O-][NH+]=C=CC(NO)(NO)[SiH2]Cl, activation energy 55.1 ± 0.8 kcal/mol; energy change 0.3 ± 0.8 kcal/mol  ([1,4] hydrogen shift)
* ON/C(O)=C1/NC1(NO)[SiH2]Cl, activation energy 62.1 ± 2.1 kcal/mol; energy change -35.5 ± 0.8 kcal/mol
* ON/C(C#C[SiH2]Cl)=[NH+]/O.[NH-]O, activation energy 102.3 ± 2.2 kcal/mol; energy change 37.9 ± 2.1 kcal/mol

**COC1(C)C=NN1**
* CO/C(C)=C/N=N, activation energy 24.0 ± 0.5 kcal/mol; energy change -10.6 ± 0.5 kcal/mol  (ring opening)
* C#N.COC(C)=N, activation energy 42.2 ± 2.1 kcal/mol; energy change -33.1 ± 0.5 kcal/mol  (retro-[2+2] cycloaddition)
* C=O.CC1=CNN1, activation energy 58.1 ± 0.5 kcal/mol; energy change 23.1 ± 0.5 kcal/mol  (loss of formaldehyde)
* CC1=CN=N1.CO, activation energy 71.6 ± 0.5 kcal/mol; energy change 54.9 ± 0.6 kcal/mol  (loss of methanol)
* C=C1C=NN1.CO, activation energy 77.4 ± 0.5 kcal/mol; energy change 23.9 ± 0.5 kcal/mol  (loss of methanol)

**CC1(C#N)CS1.CCSC(S)Br**
* C[C@]1(C(=N)CCS[C@@H](S)Br)CS1, activation energy 94.5 ± 0.9 kcal/mol; energy change -9.3 ± 0.8 kcal/mol  (addition)

**CC(C)N(C)C(C)OC(=O)S**
* C=CN(C)C(C)C.O=C(O)S, activation energy 20.2 ± 0.8 kcal/mol; energy change 17.5 ± 0.8 kcal/mol
* C=C[NH+](C)C(C)C.O=C([O-])S, activation energy 70.5 ± 0.8 kcal/mol; energy change 32.6 ± 0.8 kcal/mol
* CC(C)N(C)C(C)OSC=O, activation energy 81.2 ± 0.8 kcal/mol; energy change 29.6 ± 0.8 kcal/mol
* CC(C)N(C)CCOC(=O)S, activation energy 126.9 ± 0.8 kcal/mol; energy change 7.9 ± 0.8 kcal/mol

**C=C(C)PCC.COC=N**
* C=C(C)P(CC)C(N)OC, activation energy 51.6 ± 0.7 kcal/mol; energy change -11.2 ± 0.7 kcal/mol  (addition)
* C=C(C)P(CC)NCOC, activation energy 77.9 ± 0.7 kcal/mol; energy change -17.9 ± 0.7 kcal/mol  (addition)
* CCPC1(C)CCOCN1, activation energy 108.3 ± 0.7 kcal/mol; energy change -21.5 ± 0.7 kcal/mol

**C/C=C(/N=O)OC**
* COC1=NOC1C, activation energy 30.9 ± 0.5 kcal/mol; energy change -7.4 ± 0.5 kcal/mol  (ring closure (ring of 4))
* C=C/C(=N/O)OC, activation energy 65.1 ± 0.5 kcal/mol; energy change -15.1 ± 0.5 kcal/mol  ([1,5] hydrogen shift)

**CPC(C)(Cl)CCl**
* CC(CCl)=[PH](C)Cl, activation energy 48.2 ± 0.5 kcal/mol; energy change 8.7 ± 0.5 kcal/mol  ([1,2] shift of a group)
* C/P=C(/C)CCl.Cl, activation energy 49.5 ± 0.5 kcal/mol; energy change 16.9 ± 0.5 kcal/mol  (loss of hydrogen chloride)
* C/P=C(\C)CCl.Cl, activation energy 50.3 ± 0.5 kcal/mol; energy change 16.2 ± 0.5 kcal/mol  (loss of hydrogen chloride)
* C=C(CCl)PC.Cl, activation energy 54.3 ± 0.5 kcal/mol; energy change 19.8 ± 0.5 kcal/mol  (loss of hydrogen chloride)
* C/P=C(/C)Cl.CCl, activation energy 84.0 ± 2.1 kcal/mol; energy change 21.4 ± 0.5 kcal/mol  (loss of chloromethane)
* C.C/P=C(/Cl)CCl, activation energy 87.2 ± 2.1 kcal/mol; energy change 22.9 ± 0.5 kcal/mol  (loss of methane)